Calculated reactions (gas phase, no zero-point energy; closed-shell steps only)

O=C(O)C1NCC1=O
  O=C=O.OC1=CNC1   barrier 37.5 ± 0.6 kcal/mol
  C=C=O.N=CC(=O)O   barrier 57.7 ± 0.6 kcal/mol
  O=C=CNC=C(O)O   barrier 58.1 ± 0.6 kcal/mol
  O=C1CNC1=C(O)O   barrier 66.6 ± 0.6 kcal/mol
  O=C1CN2C1C2(O)O   barrier 71.6 ± 0.6 kcal/mol
  O=C(O)[C@@H]1N2C[C@]12O   barrier 76.1 ± 0.6 kcal/mol
  O=C1CNC1.O=C=O   barrier 77.5 ± 0.6 kcal/mol
C[C@@H]1CC[C@@](C)(O)N1CF
  CC(=O)CCC(C)NCF   barrier 43.1 ± 0.7 kcal/mol
C#CC(C#N)(CC)CC
  C=C.C=C=C(C#N)CC   barrier 57.1 ± 0.7 kcal/mol
  C#CC(=C=N)CC.C=C   barrier 67.4 ± 0.7 kcal/mol
  C#CC1(CC)[C]NCC1   barrier 90.8 ± 0.6 kcal/mol
C=C(/C=C/OC)C(C)(O)O
  C=C(/C=C/OC)C(C)=O.O   barrier 46.8 ± 0.4 kcal/mol
  C=C1C[C@@H](OC)O[C@]1(C)O   barrier 62.9 ± 0.4 kcal/mol
O[C@@]12C[C@@H]1CN=C2F
  OC1=C(F)N=CCC1   barrier 52.1 ± 0.6 kcal/mol
  C=C/C(O)=C(/F)N=C   barrier 53.9 ± 2.1 kcal/mol
  CC1CN=C(F)C1=O   barrier 71.6 ± 0.6 kcal/mol
  OCC1=CCN=C1F   barrier 73.0 ± 2.1 kcal/mol
  O=C1CCCN=C1F   barrier 73.2 ± 0.6 kcal/mol
  OC1=C(F)NCC=C1   barrier 80.0 ± 0.6 kcal/mol
  FC1=NCC2=C1C2.O   barrier 94.9 ± 0.6 kcal/mol
  O=C1CC1C/N=C/F   barrier 95.8 ± 0.6 kcal/mol
CP(O)C(CCF)NN
  CP(O)C(=N)CCF.N   barrier 60.6 ± 0.6 kcal/mol
  C=CC(NN)P(C)O.F   barrier 64.7 ± 0.6 kcal/mol
  CP=O.NNCCCF   barrier 76.7 ± 0.6 kcal/mol
B[C@@H](C)C(=S)[C@@H](C)C(C)=C=O
  BC(C)/C(S)=C/C.C=C=C=O   barrier 59.9 ± 0.8 kcal/mol
  BC(C)C(=S)/C(C)=C(\C)C=O   barrier 65.6 ± 0.8 kcal/mol
O=C(O)[C@@H]1CC[C@@H]2C[C@@H]21
  C=C1CCC(C(=O)O)C1   barrier 69.2 ± 2.0 kcal/mol